Computed reactant, transition state and product (gas phase, electronic energies; ±3 kJ/mol)

C=C(CF)C(SF)=C(C)C → CC1(C)CC(CF)=C1SF (ring closure (ring of 4))

Start (Å)
C -1.925 -1.090 -0.940
C -1.429 -0.136 -0.152
C -2.144 0.370 1.063
F -3.407 -0.179 1.173
C -0.127 0.521 -0.431
S -0.295 2.133 -1.096
F 0.601 3.012 -0.053
C 1.082 -0.028 -0.187
C 1.228 -1.348 0.507
C 2.365 0.659 -0.534
H -1.375 -1.421 -1.809
H -2.881 -1.543 -0.727
H -2.243 1.455 1.020
H -1.586 0.104 1.964
H 1.705 -2.065 -0.163
H 1.885 -1.239 1.372
H 0.277 -1.760 0.830
H 2.227 1.397 -1.322
H 3.104 -0.077 -0.850
H 2.766 1.177 0.338

Saddle point (Å), 156 kJ/mol above the start
C -1.038 -1.096 -0.676
C -1.357 0.088 0.036
C -2.612 0.365 0.778
F -3.716 0.317 -0.067
C -0.186 0.826 -0.000
S -0.107 2.525 -0.149
F 1.088 2.881 0.909
C 0.882 -0.111 -0.240
C 1.310 -1.038 0.872
C 1.970 0.209 -1.222
H -0.686 -1.005 -1.692
H -1.472 -2.059 -0.419
H -2.578 1.353 1.235
H -2.768 -0.391 1.549
H 1.661 -1.990 0.479
H 2.145 -0.576 1.408
H 0.504 -1.217 1.579
H 1.613 0.839 -2.034
H 2.386 -0.712 -1.630
H 2.786 0.734 -0.717

Product (Å), 20 kJ/mol from the start
C -0.631 -1.063 -0.368
C -1.319 0.187 0.132
C -2.746 0.545 0.297
F -3.387 0.526 -0.938
C -0.163 0.860 0.307
S 0.139 2.519 0.633
F 1.259 2.375 1.806
C 0.723 -0.297 -0.156
C 1.611 -0.889 0.922
C 1.488 -0.007 -1.433
H -0.833 -1.305 -1.411
H -0.770 -1.952 0.248
H -2.851 1.543 0.718
H -3.255 -0.179 0.934
H 2.045 -1.828 0.576
H 2.424 -0.207 1.169
H 1.043 -1.086 1.831
H 0.826 0.389 -2.203
H 1.954 -0.917 -1.813
H 2.273 0.726 -1.250

Bond lengths, start to saddle to product (Å; atoms in order): C1–C8 3.28, 2.20, 1.57